Isomers, calculated energies in kcal/mol (electronic energies, gas phase; best shapes found; machine-learned potential, ±0.8 kcal/mol)

| isomer | energy |
|---|---|
| CC(=O)OCCC(Br)ON=O | 0.0 |
| CC(=O)OCCC(Br)[N+](=O)[O-] | 2.4 |
| CC(=O)OCC/C(Br)=[N+](/[O-])O | 16.0 |